Computed reactions and their energies (gas phase, electronic energies; relative to separate molecules; products apart, ions in contact; closed-shell steps only; machine-learned potential)

C1C[SiH2]CO1.C=CC1C2=C1C2
→ C=C[C@@H]1[C@H]2C[C@@]12[C@@H]1COC[SiH2]1: ΔE -325 ± 3 kJ/mol  (addition)
NNC(Cl)C(=O)CS
→ Cl.N/N=C\C(=O)CS: ΔE 23 ± 2 kJ/mol  (loss of hydrogen chloride)
→ NN[C@@H](Cl)[C@]1(O)CS1: ΔE 18 ± 2 kJ/mol
→ NN/C(Cl)=C(\O)CS: ΔE 32 ± 2 kJ/mol
→ N=CCl.NC(=O)CS: ΔE -90 ± 2 kJ/mol
CCC1=CCOC1=S
→ CCC(=C=S)CC=O: ΔE 97 ± 2 kJ/mol
→ CCC(=C=S)/C=C\O: ΔE 115 ± 2 kJ/mol
→ CCc1ccoc1S: ΔE 12 ± 2 kJ/mol  ([1,5] hydrogen shift)
CC(=O)C(C)C(=O)CCl
→ C[C@@H]1/C(=C\Cl)O[C@@]1(C)O: ΔE 94 ± 3 kJ/mol
→ C=C1O[C@@](O)(CCl)[C@@H]1C: ΔE 93 ± 3 kJ/mol
→ C=C1O[C@@](O)(CCl)[C@H]1C: ΔE 94 ± 3 kJ/mol
→ CC(=O)/C(C)=C(\O)CCl: ΔE -4 ± 3 kJ/mol  ([1,3] hydrogen shift)
→ CC(=O)C(C)/C(O)=C\Cl: ΔE 36 ± 3 kJ/mol  ([1,3] hydrogen shift)
CC(S)/C=N/O.CC1(S)CC1=O
→ C[C@@H](S)[C@@H](NO)S[C@]1(C)CC1=O: ΔE -36 ± 4 kJ/mol  (addition)
CC(=O)C(=S)C(O)CO
→ C[C@@]1(O)OC[C@@H](O)C1=S: ΔE -10 ± 3 kJ/mol
→ CC(=O)[C@@]1(S)OC[C@@H]1O: ΔE 41 ± 3 kJ/mol
→ C=O.CC(=O)/C(S)=C/O: ΔE 61 ± 3 kJ/mol  (loss of formaldehyde)
→ CC(O)=C=S.O=CCO: ΔE 153 ± 3 kJ/mol
→ C[C@@]1(O)O[C@H](CO)C1=S: ΔE 47 ± 3 kJ/mol
→ CC(=O)/C(S)=C(\O)CO: ΔE -50 ± 3 kJ/mol  ([1,3] hydrogen shift)
→ C/C(O)=C1/SOCC1O: ΔE 49 ± 3 kJ/mol
→ C/C(O)=C1\SOCC1O: ΔE 42 ± 3 kJ/mol
→ CC(=O)C=S.O=CCO: ΔE 81 ± 3 kJ/mol
→ CC(=O)C(=S)C=O.CO: ΔE 101 ± 3 kJ/mol  (loss of methanol)
CNCC(C)(O)CCl
→ CCC(=O)CNC.Cl: ΔE 33 ± 2 kJ/mol  (loss of hydrogen chloride)
→ CN/C=C(\C)CCl.O: ΔE 62 ± 2 kJ/mol  (loss of water)
→ CNC/C(C)=C/Cl.O: ΔE 72 ± 2 kJ/mol  (loss of water)
→ C=C(CCl)CNC.O: ΔE 77 ± 2 kJ/mol  (loss of water)
→ CN/C=C(/C)CCl.O: ΔE 53 ± 2 kJ/mol  (loss of water)
→ C.CNCC(=O)CCl: ΔE 60 ± 2 kJ/mol  (loss of methane)
→ CCl.CNCC(C)=O: ΔE 61 ± 2 kJ/mol  (loss of chloromethane)
CC1(OON=S)CC1
→ CC1(O[N+](=O)[S-])CC1: ΔE -143 ± 2 kJ/mol  ([1,2] shift of a group)
→ CC1([O-])CC1.O=[N+]=S: ΔE -51 ± 9 kJ/mol  (dissociation)
CO[C@@H]1O[C@H](N)N1C
→ C/N=C/N.COC=O: ΔE -52 ± 2 kJ/mol  (retro-[2+2] cycloaddition)
→ C/N=C\OC.NC=O: ΔE -31 ± 2 kJ/mol  (retro-[2+2] cycloaddition)
→ C/N=C/OC.NC=O: ΔE -49 ± 2 kJ/mol  (retro-[2+2] cycloaddition)
C=C(OC(=O)Cl)C(C)CF
→ C#CC(C)CF.O=C(O)Cl: ΔE 113 ± 3 kJ/mol
→ CC(CF)C(=O)CC(=O)Cl: ΔE -44 ± 3 kJ/mol  ([1,3] shift of a group)
→ C=C=C(C)CF.O=C(O)Cl: ΔE 107 ± 3 kJ/mol
→ C=C(C)C(=C)OC(=O)Cl.F: ΔE 35 ± 3 kJ/mol  (loss of hydrogen fluoride)
→ C/C(CF)=C1\CC(O)(Cl)O1: ΔE 65 ± 3 kJ/mol
→ CC1(CF)CC1=O.O=CCl: ΔE 167 ± 3 kJ/mol
→ C[C@@H]1C[C@@]1(CF)OC(=O)Cl: ΔE 31 ± 3 kJ/mol
[BH3-][OH+]P(=O)(O)OC(=O)CCN
→ [BH3-]OP(=O)(O)OC(=[OH+])CCN: ΔE 19 ± 3 kJ/mol  ([1,5] hydrogen shift)
→ NCC=C=O.[BH3-][OH+]P(=O)(O)O: ΔE 153 ± 3 kJ/mol
→ [BH3-][OH+]P(=O)(O)O/C([O-])=C/C[NH3+]: ΔE 91 ± 3 kJ/mol  ([1,3] hydrogen shift)
CN(CN)C1=C(O)C1
→ C/N=C1/CC1O.C=N: ΔE 36 ± 2 kJ/mol
→ C[NH+](CN)C1=C([O-])C1: ΔE 71 ± 2 kJ/mol
→ CC(=C=O)N(C)CN: ΔE -145 ± 2 kJ/mol